Calculated reactions (gas phase, no zero-point energy; from a machine-learned potential)

# CN1CC/C(=C\O)N1C
→ C=NCC/C(CO)=N/C: barrier 191 ± 3 kJ/mol
→ C=N/C(=C/O)CCNC: barrier 275 ± 3 kJ/mol


# CCOC#C/C=C(/CC)CN
→ C=C.CC/C(=C/C=C=O)CN: barrier 148 ± 3 kJ/mol  (loss of ethylene)
→ CCOC=C=CC1(CC)CN1: barrier 246 ± 9 kJ/mol